Lowest calculated barriers found (electronic energies, gas phase; reactants and products apart; machine-learned potential, ±0.6 kcal/mol)

reaction, barrier, reaction energy (kcal/mol)
FP1CN1.S=C1CC2SN12 >> FP1CNC(=S)CC2SN21  23.7  -57.1
CC1(Cl)OCC=C1O >> Cc1occc1O.Cl  27.6  6.2
CC1(Cl)OCC=C1O >> C=CC(O)(Cl)C(C)=O  45.4  -0.2
CC1(Cl)OCC=C1O >> C[C@]12OC[C@H]1[C@@]2(O)Cl  49.2  37.9
CC1(Cl)OCC=C1O >> CC1(Cl)OCCC1=O  69.3  -10.8
CC1(Cl)OCC=C1O >> C.Oc1ccoc1Cl  80.3  14.6
CC1(Cl)OCC=C1O >> CC(Cl)OCC=C=O  91.1  11.4